[3+2] cycloaddition, calculated (electronic energies, gas phase; relative to separate molecules; closed-shell steps only; from a machine-learned potential)

reaction energy, barrier in kJ/mol
C=C(C)/C=C/O.C=[O+][O-]>>C=C(C)[C@H]1COO[C@@H]1O  -273 ± 2  -17 ± 2
O/C=C/c1cccs1.O=[O+][O-]>>O[C@H]1OOO[C@@H]1c1cccs1  -241 ± 3  -1 ± 3
CC#C/C=C/O.O=[O+][O-]>>CC#C[C@H]1OOO[C@@H]1O  -231 ± 2  2 ± 2
CC(C)(C)/C=C/O.O=[O+][O-]>>CC(C)(C)[C@H]1OOO[C@@H]1O  -263 ± 3  2 ± 2
O/C=C\CF.O=[O+][O-]>>O[C@H]1OOO[C@H]1CF  -245 ± 3  13 ± 3
C=[O+][O-].O/C=C/c1ccco1>>O/C=C/C1=C[C@H]2COO[C@H]2O1  -241 ± 2  18 ± 2
C=[O+][O-].O/C=C/c1ccccc1>>O/C=C/C1=C[C@H]2OOC[C@H]2C=C1  -140 ± 2  33 ± 2
C#[N+][O-].CC(=O)/C=C/O>>CC(=O)[C@H]1ON=C[C@@H]1O  -157 ± 3  78 ± 3
C=[N+](C)[O-].O/C=C\CCO>>CN1C[C@H](O)[C@H](CCO)O1  -114 ± 3  93 ± 3
O/C=C/c1ccccc1.O=[N+]([O-])O>>O/C=C/C1=CC=C[C@H]2ON(O)O[C@@H]12  98 ± 4  195 ± 4